Calculated reactions, lowest barriers found (gas phase, no zero-point energy; products apart; closed-shell steps only; ±3 kJ/mol)

{"reactant": "C[C@@]12CO[C@@H](C1)[C@@](C)(F)C2", "reactions_kj_mol": [{"product": "CC1=C[C@]2(C)CO[C@H]1C2.F", "reaction_energy": 93, "barrier": 249, "type": "loss of hydrogen fluoride"}, {"product": "C[C@@]1(CO)C=C[C@@](C)(F)C1", "reaction_energy": 25, "barrier": 352}, {"product": "C=C(F)C1CC(C)(C)CO1", "reaction_energy": 71, "barrier": 461}]}

* * *

{"reactant": "CC/C=C(\\N)C#CCN", "reactions_kj_mol": [{"product": "CC/C=C1/[C-]=C(CN)[NH2+]1", "reaction_energy": 254, "barrier": 261, "type": "ring closure (ring of 4)"}, {"product": "C.C=CC(=N)C#CCN", "reaction_energy": 85, "barrier": 286, "type": "loss of methane"}, {"product": "C#C/C(N)=C/CC.C=N", "reaction_energy": 104, "barrier": 336}, {"product": "C#CCN.CCC=C=N", "reaction_energy": 141, "barrier": 409}]}